Addition, calculated (electronic energies, gas phase; relative to separate molecules; closed-shell steps only; ±3 kJ/mol)

(barrier, reaction energy; kJ/mol)
- CC1=NC/1=N/CF.CC1C(Cl)=C1Cl → CC1=N[C@@]1(/N=C\F)[C@@]1(Cl)[C@H](C)[C@@H]1Cl: 100, -256
- BO.ClCc1ccco1 → OBC1(CCl)CC=CO1: 106, -67
- C=C(Cl)OCO.OCN1CC1S → C[C@@](Cl)(OCO)S[C@@H]1CN1CO: 153, -116
- CBC.ClCc1ccccc1 → CB(C)[C@H]1C=C[C@H](CCl)C=C1: 177, 7
- BO.Cc1ccc(CCl)cc1 → CC1=CC(BO)C(CCl)=CC1: 185, -8
- C=CC(=C)C.CS(=O)(=O)CCl → C=CC(C)(C)OS(C)(=O)=CCl: 234, 143